Computed reactions, easiest found (electronic energies, gas phase; products apart; machine-learned potential, ±0.6 kcal/mol)

# C[C@]1(SN=O)O[C@H]1O

| product | reaction energy (kcal/mol) | barrier (kcal/mol) |
|---|---|---|
| CC(=S)C(O)ON=O | -4.4 | 24.8 |
| CC(=O)C(O)ON=S | -13.2 | 30.0 |
| CC(=O)C=O.O=NS | -0.8 | 31.7 |
| CC(=S)OC(O)N=O | -12.1 | 34.3 |
| CC(=O)C(O)SN=O | -19.8 | 38.2 |
| C[C@]1(S)O[C@H]1ON=O | 12.5 | 40.3 |